Calculated reactions, lowest barriers found (gas phase, electronic energies; relative to separate molecules; products apart, ions in contact; closed-shell steps only)

reaction, barrier, reaction energy (kJ/mol)
CB(N)O.P[C@]12CN[C@H]1C2 -> C1N[C@H]2C[C@@H]12.CB(O)NP | 309 ± 3 | 3 ± 3
C=NC(C)(NC)C(=C)SC -> C=C(SC)/C(C)=N/C.C=N | 227 ± 3 | 60 ± 3
C=NC(C)(NC)C(=C)SC -> C=NC(=C)C(=C)SC.CN | 281 ± 3 | 72 ± 3
C=NC(C)(NC)C(=C)SC -> C=CSC.C=N/C(C)=N/C | 292 ± 3 | 62 ± 3
C=NC(C)(NC)C(=C)SC -> C=N[C@]1(C)NCC[C@@H]1SC | 416 ± 3 | -82 ± 3
OC1OO1 -> O=COO | 167 ± 1 | -62 ± 1
OC1OO1 -> O=C1OO1.[H][H] | 380 ± 1 | 91 ± 1
C#CC(S)C=N.C/C(C=O)=N/O -> C#C[C@H](C=N)S[C@@H](O)/C(C)=N\O | 144 ± 4 | -77 ± 4
C#CC(S)C=N.C/C(C=O)=N/O -> C=C([C@H](S)C=N)[C@](C)(C=O)N=O | 153 ± 4 | -79 ± 4
C#CC(S)C=N.C/C(C=O)=N/O -> C#C[C@H](S)/C=N\[C@@H](O)/C(C)=N\O | 153 ± 4 | -51 ± 4
C#CC(S)C=N.C/C(C=O)=N/O -> C=C(C=O)N(O)C(=C)C(S)C=N | 186 ± 4 | -85 ± 4
C#CC(S)C=N.C/C(C=O)=N/O -> C#C[C@H](S)[C@H](N)N(O)C(C)=C=O | 196 ± 4 | -8 ± 4
C#CC(S)C=N.C/C(C=O)=N/O -> C=C(C(S)C=N)N(O)C(C)=C=O | 200 ± 4 | -73 ± 4
C/C=C1\C=NC=CP1 -> C/C=C1\CN=CC=P1 | 135 ± 2 | -4 ± 2
C/C=C1\C=NC=CP1 -> C/C=C1\C2N=CCP12 | 166 ± 3 | 27 ± 2
C/C=C1\C=NC=CP1 -> C/C=C\C1N=CC=P1 | 194 ± 2 | -9 ± 2
C/C=C1\C=NC=CP1 -> CC1C=CN=CC1=P | 294 ± 9 | 4 ± 2
C/C=C1\C=NC=CP1 -> C/C=C1\[C]N=CCP1 | 321 ± 2 | 172 ± 2
C/C=C1\C=NC=CP1 -> C/C=C1\C=NCC=P1 | 334 ± 9 | -3 ± 2
C/C=C1\C=NC=CP1 -> C=CC1=CNC=CP1 | 339 ± 2 | -15 ± 2
CC(=N)[N+]12C=C1[N-]2 -> CC(=N)/N=C/C#N | 8 ± 2 | -501 ± 2
COC(P)OC.OC/C(Br)=C\Br -> C=C(Br)CO.COC(P)(Br)OC | 226 ± 9 | -37 ± 4
C=CCO/N=C1/COC1=O -> C=CCC1(N=O)COC1=O | 144 ± 3 | 1 ± 3
C=CCO/N=C1/COC1=O -> C=C=NOCC=C.O=C=O | 231 ± 4 | -25 ± 3
C=CCO/N=C1/COC1=O -> OC12CC=CON=C1CO2 | 254 ± 3 | 25 ± 3
C=CCO/N=C1/COC1=O -> C=CCON=C=C=O.C=O | 262 ± 3 | 215 ± 3
C=CCO/N=C1/COC1=O -> C=C=C.O=NC1COC1=O | 291 ± 3 | 164 ± 3
C=CCO/N=C1/COC1=O -> C=CCONC(=C=O)C=O | 366 ± 3 | 43 ± 3
C=c1ocn/c1=C\Cl.NCC=S -> NC[C@H]1SCc2ocnc2[C@@H]1Cl | 16 ± 4 | -221 ± 4
C=c1ocn/c1=C\Cl.NCC=S -> CC1=[O+]C=N/C1=C\Cl.N/C=C/[S-] | 113 ± 4 | 18 ± 9
C/C(Cl)=N/CN.N#CCC(N)O -> C[C@](Cl)(/N=C/N)C(=N)C[C@H](N)O | 182 ± 4 | -64 ± 4
C/C(Cl)=N/CN.N#CCC(N)O -> C/C(Cl)=N/[C@H](N)C(=N)C[C@@H](N)O | 378 ± 4 | -37 ± 4
NC1=C(C(=O)N=O)ONO1 -> N=C1ONO/C1=C(/O)N=O | 38 ± 9 | -8 ± 9
C=C(C)[BH2-]OC1=CC[NH+]=C1 -> C=C(C)BOC1=CCNC1 | 35 ± 3 | -157 ± 3
C=C(C)[BH2-]OC1=CC[NH+]=C1 -> C=C(C)[BH2-]OC1=C[NH+]=CC1 | 121 ± 3 | 1 ± 3
C=C(C)[BH2-]OC1=CC[NH+]=C1 -> C=C/C(C=N)=[O+]/[BH2-]C(=C)C | 133 ± 3 | 36 ± 3
C=C(C)[BH2-]OC1=CC[NH+]=C1 -> C=C(C)[BH2-]OC1=C[NH2+]C=C1 | 217 ± 3 | 85 ± 3